Calculated relative energies of isomers, kcal/mol (electronic energies, gas phase; best shapes found; from a machine-learned potential, ±0.6 kcal/mol)

isomer,energy
C[C@]1(F)S[C@@H]1CC=O,0.0
C=CSC(C)(F)C=O,6.1
C[C@]1(F)S[C@@H]2C[C@H]1O2,11.2
C[C@](F)(S)[C@H]1C=CO1,25.5

isomer,energy
BC1(CC)CCC1=S,0.0
BC(=C)C(=C)SCC,0.1
BC1=C(SCC)CC1,0.1

isomer,energy
C[C@H]1C[C@H](CCl)C(=O)N1,0.0
C[C@H]1C[C@H](CCl)C(O)=N1,12.7
C=CCC(CCl)C(N)=O,16.2
CC1CC(CCl)=C(O)N1,25.9
C/C=C/C(CCl)C(=N)O,26.9
C=CCC(CCl)C(=N)O,28.9
CC(=N)CC(C=O)CCl,28.9

isomer,energy
C/C(=C/C=S)C(=O)Cl,0.0
C/C(C=O)=C/C(=S)Cl,8.3
CC(=C=O)CC(=S)Cl,10.8
CC(=C=O)/C=C(/S)Cl,12.8
C[C@H]1C(=O)[C@H]1C(=S)Cl,29.8

isomer,energy
C[C@]1(F)OCO[C@@H](S)O1,0.0
CC(O)(F)OCOC=S,0.8
CC(F)(OC=S)OCO,6.8

isomer,energy
C=NN[C@H](C)B[C@@H](C)C#N,0.0
C=NNC(C)BC(C)=C=N,14.8
C=[NH+]N/C(C)=[BH-]/C(C)C#N,29.7
C=NNC(C)[B-]12[NH+]=C1C2C,33.0
[CH]NN[C@H](C)B[C@@H](C)C#N,42.3